Calculated reactions (electronic energies, gas phase; closed-shell steps only; from a machine-learned potential, ±0.6 kcal/mol)

CCCC(N)(O)[SiH](C)C
1. CCCC(=O)[SiH](C)C.N; barrier 40 kcal/mol  (loss of ammonia)
2. CCCC([NH3+])(O)[Si-](C)C; barrier 62 kcal/mol  ([1,3] hydrogen shift)
3. CCCC(N)=[Si](C)C.O; barrier 66 kcal/mol  (loss of water)

* * *

CN[C@H](C)C[C@@H](C)F
1. C/C=C/C(C)NC.F; barrier 59 kcal/mol  (loss of hydrogen fluoride)
2. C=CCC(C)NC.F; barrier 61 kcal/mol  (loss of hydrogen fluoride)
3. C=CCC(C)F.CN; barrier 71 kcal/mol  (loss of methylamine)
4. C/C=N/C.CC(C)F; barrier 102 kcal/mol
5. C/C=N\C.CC(C)F; barrier 103 kcal/mol

* * *

O=C1O[C@H](P)[C@@H]1Cl
1. O=C=O.P/C=C\Cl; barrier 38 kcal/mol  (retro-[2+2] cycloaddition)
2. O=CC(Cl)C(=O)P; barrier 53 kcal/mol
3. O=C=CCl.O=CP; barrier 56 kcal/mol  (retro-[2+2] cycloaddition)
4. O=C=C(Cl)C(O)P; barrier 79 kcal/mol